Hydrogen shift, calculated (gas phase, no zero-point energy; closed-shell steps only)

barrier, reaction energy in kJ/mol
O=C(Cl)C(=O)C1=NNCC1 → O=C(Cl)C(=O)C1=CC[NH2+][N-]1: 261 ± 3, 172 ± 3
C=C1[C@H](C)NC[C@@H]1Cl → C=C1[C-](Cl)C[NH2+]C1C: 278 ± 2, 226 ± 2
COC(N)N(N)C1=CCNO1 → COC(N)/[N+](N)=C1/CC[N-]O1: 242 ± 3, 119 ± 3
CC1=NNC(C)(F)C1 → CC1=CC(C)(F)[NH2+][N-]1: 265 ± 2, 161 ± 2
CC1(CO)CNOCC1=O → CC1(CO)C[NH2+]OC=C1[O-]: 231 ± 3, 181 ± 3
BrC#CC1=NCCO1 → BrC#C[C-]1NCC=[O+]1: 332 ± 2, 228 ± 9
CC1=CC2CCCN2CC1 → CC1=CC2C[CH-]C[NH+]2CC1: 335 ± 3, 318 ± 3
C/C=C1/CC(=O)C(N)=CN1 → C/C=C1/C=C([O-])C(N)C=[NH+]1: 305 ± 3, 157 ± 3
CCOC1=C(P)OCP1 → CCOC1=C(P)[OH+]C[P-]1: 232 ± 3, 203 ± 3